Easiest computed reactions found for CC(=O)N/C=C\C#N, by partner (electronic energies, gas phase; relative to separate molecules; closed-shell steps only; ±3 kJ/mol)

hydrogen bromide: CC(=O)N/C=C\C(=N)Br, barrier 60 kJ/mol, ΔE -13 kJ/mol
isoprene: CC(=O)N[C@H]1CC(C)=CC[C@H]1C#N, barrier 107 kJ/mol, ΔE -159 kJ/mol
silane: CC(N/C=C\C#N)O[SiH3], barrier 162 kJ/mol, ΔE -105 kJ/mol
hydrogen cyanide: CC(=O)/N=C/C(C#N)C=N, barrier 163 kJ/mol, ΔE 36 kJ/mol
imidazole: CC(=O)/N=C/[C@H](C#N)[C@H]1CNC=N1, barrier 177 kJ/mol, ΔE 46 kJ/mol
methanethiol: C[SH+]C(=N)/C=C\N=C(\C)[O-], barrier 198 kJ/mol, ΔE 164 kJ/mol
acetic acid: CC(=O)/N=C/[C@H](C#N)O[C@H](C)O, barrier 331 kJ/mol, ΔE 130 kJ/mol